Computed activation energies (gas phase, electronic energies; relative to separate molecules; closed-shell steps only)

O=C(COC(F)(F)F)C(O)C1CCC1

| product | barrier (kcal/mol) |
|---|---|
| O/C(=C/OC(F)(F)F)C(O)C1CCC1 | 69 ± 1 |
| C=C[C@H](C)[C@@H](O)C(=O)COC(F)(F)F | 84 ± 2 |
| O=CC1CCC1.O=CCOC(F)(F)F | 96 ± 1 |


O=C(CC1CC1)C(O)[N+](=O)[O-]

| product | barrier (kcal/mol) |
|---|---|
| O=CC(=O)CC1CC1.O=NO | 29 ± 1 |
| O=C[N+]([O-])(O)C(=O)CC1CC1 | 49 ± 1 |
| O=C/C(O)=C/C1CC1.O=NO | 49 ± 1 |
| O=C(CC1CC1)O/[N+]([O-])=C\O | 50 ± 1 |
| O=C(CC1CC1)/C(O)=[N+](/[O-])O | 60 ± 1 |
| O=C1CC2CCO[N+]2([O-])C1O | 76 ± 2 |


C=C(F)C=N.C[C@]1(F)O[C@@H]1O

| product | barrier (kcal/mol) |
|---|---|
| C=C(F)C=N.CC(O)(F)C=O | 12 ± 1 |


C1N=NC2=NC12

| product | barrier (kcal/mol) |
|---|---|
| N#N.[C-]#[N+]C=C | 3 ± 1 |
| N=C1C=CN=N1 | 39 ± 1 |


FCC1(OCl)CCNO1

| product | barrier (kcal/mol) |
|---|---|
| FCC1=CCNO1.OCl | 56 ± 1 |
| N=CCC(O)(CF)OCl | 71 ± 1 |
| ONC/C=C(/CF)OCl | 89 ± 1 |
| FC1(OCl)CCCNO1 | 94 ± 1 |


CCC(C)(F)C/C=C/O

| product | barrier (kcal/mol) |
|---|---|
| C=C(CC)C/C=C/O.F | 58 ± 1 |
| CC/C(C)=C/C=C/O.F | 59 ± 1 |
| C/C=C(\C)C/C=C/O.F | 59 ± 1 |
| CCC(C)(F)CCC=O | 62 ± 1 |


B[C@H]1COC[C@H]1C=O

| product | barrier (kcal/mol) |
|---|---|
| BC(=C)C(C=O)CO | 55 ± 1 |
| B/C=C/OC/C=C\O | 60 ± 1 |
| C=O.[BH2-]1[C@H]2C[O+]=C[C@@H]12 | 68 ± 1 |
| BC1COC/C1=C/O | 71 ± 1 |


CCC1=NC(C)=NCC1C

| product | barrier (kcal/mol) |
|---|---|
| CC[C@H]1N=C(C)N=C[C@H]1C | 43 ± 1 |
| CCC1=C(C)CNC(C)=N1 | 51 ± 1 |
| CC[C@H]1N=C(C)N2C[C@@]12C | 65 ± 1 |
| C=C1[N-]CC(C)C(CC)=[NH+]1 | 71 ± 1 |
| C=CC(CC)/N=C(/C)N=C | 80 ± 2 |
| CC[C@]12N[C@@]1(C)N=C[C@H]2C | 80 ± 1 |


O=C(Cc1ccc(Cl)cc1)C(O)[SiH3]

| product | barrier (kcal/mol) |
|---|---|
| Cc1ccc(Cl)cc1.O=C[SiH3].[C-]#[O+] | 73 ± 1 |
| O=C[C@H](c1ccc(Cl)cc1)[C@H](O)[SiH3] | 84 ± 2 |


N#CCC(O)C(=O)Cc1ccncc1

| product | barrier (kcal/mol) |
|---|---|
| C=C=N.O=CC(=O)Cc1ccncc1 | 56 ± 1 |
| CC#N.O=CC(=O)Cc1ccncc1 | 100 ± 1 |
| N#CCC=O.O=CCc1ccncc1 | 102 ± 1 |


C/C(Cl)=C(/N)C(=O)N(C)C

| product | barrier (kcal/mol) |
|---|---|
| C=C(Cl)/C(N)=C(\O)N(C)C | 45 ± 1 |
| C=[N+](C)/C([O-])=C(/N)C(C)Cl | 53 ± 1 |
| CC1(Cl)C(N)=C([O-])[N+]1(C)C | 54 ± 1 |
| C=[N+](C)[C-](O)/C(N)=C(\C)Cl | 93 ± 2 |


COC(O)C(C)=O

| product | barrier (kcal/mol) |
|---|---|
| CC(=O)C=O.CO | 48 ± 1 |
| CO[C@H]1O[C@@]1(C)O | 49 ± 1 |
| C/C(O)=C/O.C=O | 62 ± 1 |
| C.COC=O.[C-]#[O+] | 71 ± 1 |
| C=C(O)C(O)OC | 75 ± 1 |